Computed reactions and barriers (electronic energies, gas phase; reactants and products apart; closed-shell steps only)

reactant: CC(=[CH2:1])[C:2](C)(C)[C:3](=O)[CH2:4]C
product: CC([CH3:1])=[C:2](C)C.C[CH:4]=[C:3]=O
bonds: broken C2-C3, C4-H5; formed C1-H5
barrier: 66 ± 2 kcal/mol
reaction energy: +29 ± 1 kcal/mol

reactant: CCC([C:3](C)(C)[C:2](C)=[CH2:1])=[O:4]
product: CCC(=[C:3](C)C)[OH:4].C[C:2]#[CH:1]
bonds: broken C1-H5, C2-C3; formed O4-H5
barrier: 73 ± 1 kcal/mol
reaction energy: +47 ± 1 kcal/mol

reactant: CC[C:3](C(C)(C)C(=[CH2:1])[CH3:2])=[O:4]
product: CC[CH:3]1C(C)(C)C(=[CH2:2])[CH2:1][O:4]1
bonds: broken C2-H5; formed C1-O4, C3-H5
barrier: 82 ± 2 kcal/mol
reaction energy: +6 ± 1 kcal/mol

reactant: C=C(C)C(C)(C)[C:1](=O)[CH2:2][CH3:3]
product: C=C(C)C(C)(C)[CH:1]=O.[CH2:2]=[CH2:3]
bonds: broken C1-C2, C3-H4; formed C1-H4
barrier: 86 ± 1 kcal/mol
reaction energy: +32 ± 1 kcal/mol

reactant: F/[CH:2]=C(\C1=NCCO1)[NH2:1]
product: F/[C-:2]=C(\C1=NCCO1)[NH3+:1]
bonds: broken C2-H3; formed N1-H3
barrier: 62 ± 1 kcal/mol
reaction energy: +53 ± 1 kcal/mol

reactant: F/[CH:2]=C(\C1=NCCO1)[NH2:1]
product: F[CH2:2]C(C1=NCCO1)=[NH:1]
bonds: broken N1-H3; formed C2-H3
barrier: 65 ± 1 kcal/mol
reaction energy: -5 ± 1 kcal/mol

reactant: N/C(=C/F)C1=N[CH2:1][CH2:2][O:3]1
product: N/C(=C/F)C(/N=[CH:1]\[CH3:2])=[O:3]
bonds: broken C1-H4, C2-O3; formed C2-H4
barrier: 70 ± 1 kcal/mol
reaction energy: 0 ± 1 kcal/mol

reactant: N/C(C1=N[CH2:2]CO1)=[CH:1]/F
product: N/C(=C1\N=[CH:2]CO1)[CH2:1]F
bonds: broken C2-H3; formed C1-H3
barrier: 87 ± 1 kcal/mol
reaction energy: +1 ± 1 kcal/mol

reactant: c1ccc(OCC[CH:1]([Cl:2])[SH:3])cc1
product: [ClH:2].c1ccc(OCC[CH:1]=[S:3])cc1
bonds: broken C1-Cl2, S3-H4; formed Cl2-H4
barrier: 45 ± 1 kcal/mol
reaction energy: +17 ± 1 kcal/mol

reactant: SC(Cl)[CH2:2][CH2:1][O:3]c1cccc[cH:4]1
product: C1=CC(=[O:3])[CH2:4]C=C1.SC(Cl)[CH:2]=[CH2:1]
bonds: broken C1-O3, C2-H5; formed C4-H5
barrier: 63 ± 1 kcal/mol
reaction energy: +36 ± 1 kcal/mol

reactant: SC(Cl)[CH2:2][CH2:1][O:3]c1ccccc1
product: SC(Cl)[CH:2]=[CH2:1].c1ccc([OH:3])cc1
bonds: broken C1-O3, C2-H4; formed O3-H4
barrier: 71 ± 1 kcal/mol
reaction energy: +18 ± 1 kcal/mol

reactant: Cl[CH:2]([CH2:1]COc1ccccc1)[SH:3]
product: Cl[CH:2]=[S:3].c1ccc(OC[CH3:1])cc1
bonds: broken C1-C2, S3-H4; formed C1-H4
barrier: 88 ± 1 kcal/mol
reaction energy: +22 ± 1 kcal/mol

reactant: SC(Cl)C[CH2:1][O:2][c:3]1ccccc1
product: SC(Cl)C[CH:1]=[O:2].c1cc[cH:3]cc1
bonds: broken C1-H4, O2-C3; formed C3-H4
barrier: 105 ± 1 kcal/mol
reaction energy: +10 ± 1 kcal/mol

reactant: CC1(N)SC[CH2:2]1.C[C:1]#CNO
product: C[C@]1(N)SC[C@@H:2]1[C@@H:1](C)[C]NO
bonds: broken C2-H3; formed C1-C2, C1-H3
barrier: 57 ± 1 kcal/mol
reaction energy: -21 ± 1 kcal/mol